Isomers by computed energy, eV (electronic energies, gas phase; best shapes found)

| isomer | energy |
|---|---|
| N=C1N=CN2CSSCC12F | 0.00 |
| N#CC1(F)CSSCN1C=N | 0.42 ± 0.03 |
| N=C1C(=N)C2(F)CSSCN12 | 0.74 ± 0.03 |
| N#C/C(F)=C\SSC/N=C\N | 1.07 ± 0.03 |
| C=NC(F)(C#N)CSSC=N | 1.19 ± 0.03 |
| N#CC(F)(C=S)N(C=N)CS | 1.60 ± 0.03 |
| N=C=C(F)CSS/C=N\C=N | 2.19 ± 0.03 |
| FC1=C=NN/C=N\CSSC1 | 3.13 ± 0.03 |

---

| isomer | energy |
|---|---|
| COCC(Br)Cc1cccs1 | 0.00 |
| COCC(Br)C=C=C/C=C\S | 2.14 ± 0.03 |
| COCC(Br)CC=C=CC=S | 2.19 ± 0.03 |
| C[C@]1(C[C@H](Br)C[O-])C=CC=[S+]1 | 2.95 ± 0.09 |